Calculated barriers (electronic energies, gas phase; relative to separate molecules; closed-shell steps only)

From C=C(C)[C@](C)(CF)[C@@](C)(F)S

| product | barrier (kJ/mol) |
|---|---|
| C=C(C)C(C)(CF)C(C)=S.F | 190 ± 3 |
| CC1(C)S[C@](C)(F)[C@@]1(C)CF | 199 ± 3 |
| C=C(C)C(C)(CF)C(=C)S.F | 220 ± 3 |
| C[C@H]1CS[C@](C)(F)[C@@]1(C)CF | 260 ± 9 |
| C=C(C)C(C)(CF)C(=C)F.S | 279 ± 4 |
| C=C(C)C(C)CF.CC(F)=S | 327 ± 3 |
| C=C(C)C(S)(CF)C(C)(C)F | 390 ± 3 |
| C[C@@H]1CC[C@](F)(S)[C@@]1(C)CF | 446 ± 4 |

---

From C=CSC(=O)C(=O)C1NO1

| product | barrier (kJ/mol) |
|---|---|
| C=CSC(=O)C(=O)NC=O | 164 ± 9 |
| C=CSC(=O)C(=O)OC=N | 166 ± 9 |
| C=CSC(=O)C=O.N=C=O | 170 ± 9 |
| C=CSC(=O)C(=O)/C=[NH+]\[O-] | 176 ± 9 |

---

From C[C@]1(OCCl)CC=C1[C@@H](N)S

| product | barrier (kJ/mol) |
|---|---|
| C[C@]1(OCCl)CC=C1[C@@H]([NH3+])[S-] | 124 ± 3 |
| C=C/C(=C(\C)OCCl)C(N)S | 140 ± 3 |
| CC1(OCCl)CC=C1C=N.S | 179 ± 3 |
| CC1(OCCl)C=C/C1=C\N.S | 235 ± 3 |
| CC1(OCCl)C=C/C1=C/S.N | 300 ± 3 |
| C[C@]1(OCCl)CC[C@]12N[C@H]2S | 336 ± 3 |

---

From OC1(Br)NOC=CO1

| product | barrier (kJ/mol) |
|---|---|
| Br.OC1=NOC=CO1 | 83 ± 2 |
| Br.O=C1NOC=CO1 | 102 ± 2 |
| OC1(NBr)OC=CO1 | 133 ± 2 |
| O=CCONC(=O)Br | 163 ± 2 |
| O=C(Br)NO/C=C\O | 200 ± 2 |

---

From COC(O)(Cl)C(C)C

| product | barrier (kJ/mol) |
|---|---|
| COC(=O)C(C)C.Cl | 57 ± 2 |
| CC(C)C(=O)Cl.CO | 179 ± 2 |
| COC(Cl)=C(C)C.O | 309 ± 2 |
| CC(C)=C(O)Cl.CO | 331 ± 2 |
| CCC.COC(=O)Cl | 361 ± 2 |

---

From C/C(Br)=C(\O)C(C)(C)Cl

| product | barrier (kJ/mol) |
|---|---|
| C=C(C)/C(O)=C(/C)Br.Cl | 163 ± 3 |
| CC(Br)C(=O)C(C)(C)Cl | 245 ± 3 |
| C=C(Br)C(=O)C(C)(C)Cl.[H][H] | 275 ± 3 |
| Br.C=C=C(O)C(C)(C)Cl | 295 ± 3 |
| CC(Br)=C=O.CC(C)Cl | 400 ± 3 |

---

From C=CNC(O)O.O=NC(=S)SS

| product | barrier (kJ/mol) |
|---|---|
| C/C=[NH+]/C(O)O.O=NC(=S)S[S-] | 56 ± 4 |

---

From CC(C)(P)SO.SNCCCl

| product | barrier (kJ/mol) |
|---|---|
| CC(C)([PH2]=NCCCl)SO.S | 182 ± 3 |
| CC(C)(PCCNS)SO.Cl | 315 ± 3 |

---

From CC(C)C#CC(F)(F)CO

| product | barrier (kJ/mol) |
|---|---|
| C=O.CC(C)C=C=C(F)F | 227 ± 3 |
| CC(C)C#C/C(F)=C/O.F | 288 ± 3 |
| CC(C)C1=CC(F)(F)CO1 | 318 ± 3 |
| CC(C)/C=C1/OCC1(F)F | 335 ± 3 |
| CC(C)C#CCC(O)(F)F | 463 ± 3 |

---

From NCC(=O)CP.S=C1BOC1

| product | barrier (kJ/mol) |
|---|---|
| NCC(CP)OB1OCC1=S | 48 ± 3 |
| N/C=C(/CP)OSC1BOC1 | 99 ± 3 |
| NCC(=O)CPBOCC=S | 121 ± 3 |
| NC/C(=C/P)OSC1BOC1 | 131 ± 3 |
| O=C(CP)CNSC1BOC1 | 148 ± 3 |

---

From C=C(N)NC(C)(CO)CO

| product | barrier (kJ/mol) |
|---|---|
| C=C([NH3+])[N-]C(C)(CO)CO | 223 ± 3 |
| C/C(N)=N/C(C)(CO)CO | 235 ± 3 |
| C[C@]1(CO)COC[C@@H](N)N1 | 357 ± 3 |

---

From C=C([SiH3])[C@H](C)[C@@H](C)C(C)C

| product | barrier (kJ/mol) |
|---|---|
| C/C=C(\C)[SiH3].CC=C(C)C | 234 ± 3 |
| C/C=C(/C)[SiH3].C=CC(C)C | 249 ± 3 |